Computed reactions, easiest found (gas phase, no zero-point energy; products apart; machine-learned potential, ±0.6 kcal/mol)

C[C@H](P)[C@@H](CO)C(O)O

| product | barrier (kcal/mol) | reaction energy (kcal/mol) |
|---|---|---|
| C[C@H](P)[C@H](C=O)CO.O | 49.2 | 12.6 |
| CC(P)CCO.O=CO | 84.7 | 3.9 |
| C=O.CC(P)CC(O)O | 96.8 | 20.4 |